Calculated start, saddle point and product (gas phase, electronic energies; machine-learned potential, ±0.6 kcal/mol)

CCC1CC=CNO1 → C=CC=N.CCC=O (retro-[4+2] cycloaddition)

19
reactant, positions in Å
C -1.6 -0.4 1.5
C -1.2 0.3 0.3
C -0.4 -0.6 -0.6
C 1.0 -1.1 -0.1
C 1.9 0.1 -0.1
C 1.7 1.1 -0.9
N 0.7 1.2 -1.9
O -0.1 -0.0 -1.9
H -2.3 0.3 2.1
H -2.2 -1.3 1.3
H -0.8 -0.6 2.2
H -0.6 1.2 0.5
H -2.0 0.7 -0.3
H -1.0 -1.5 -0.9
H 0.9 -1.4 1.0
H 1.3 -1.9 -0.7
H 2.8 0.1 0.5
H 2.3 2.0 -1.0
H 0.0 1.9 -1.7

19
transition state, 25.9 kcal/mol above the reactant
C -1.3 -0.3 1.8
C -1.3 0.4 0.5
C -0.7 -0.4 -0.7
C 0.9 -1.1 -0.3
C 1.7 0.1 -0.0
C 1.8 1.0 -1.1
N 1.3 0.6 -2.2
O -0.7 0.2 -1.8
H -1.9 0.3 2.6
H -1.9 -1.3 1.7
H -0.4 -0.6 2.2
H -0.6 1.3 0.6
H -2.3 0.8 0.2
H -1.2 -1.4 -0.8
H 0.7 -1.7 0.6
H 1.0 -1.5 -1.2
H 1.9 0.4 1.0
H 2.1 2.0 -0.9
H 1.2 1.4 -2.9

19
product, -13.0 kcal/mol relative to the reactant
C -1.6 -0.8 1.4
C -1.8 0.7 1.0
C -1.9 0.9 -0.4
C 2.3 -0.8 0.4
C 1.8 0.2 -0.3
C 1.7 0.3 -1.7
N 2.3 -0.6 -2.5
O -1.2 1.6 -1.1
H -1.6 -0.9 2.5
H -2.4 -1.4 1.0
H -0.7 -1.2 0.9
H -0.9 1.3 1.4
H -2.7 1.1 1.5
H -2.8 0.4 -0.9
H 2.4 -0.8 1.5
H 2.8 -1.6 -0.2
H 1.4 1.1 0.3
H 1.2 1.2 -2.1
H 2.1 -0.4 -3.5

Changing bonds at start, saddle and product (Å; atoms numbered as listed): C3–C4 1.52, 1.78, 4.64; N7–O8 1.41, 2.05, 4.27


C=NC1(O)CCCO1 → C=NC(=O)CCCO

17
reactant, positions in Å
C 1.0 -2.4 0.3
N 0.5 -1.5 1.1
C 0.3 -0.2 0.6
O 0.9 0.7 1.6
C -1.1 0.2 0.5
C -1.1 1.4 -0.5
C 0.1 1.0 -1.4
O 0.9 0.1 -0.6
H 1.2 -3.4 0.6
H 1.2 -2.1 -0.8
H 1.8 0.5 1.7
H -1.6 0.4 1.5
H -1.7 -0.7 0.0
H -2.0 1.5 -1.0
H -0.9 2.3 0.1
H 0.7 1.9 -1.6
H -0.3 0.5 -2.3

17
transition state, 37.9 kcal/mol above the reactant
C 1.0 -2.4 0.4
N 0.3 -1.7 1.2
C 0.2 -0.3 0.9
O 1.0 0.5 1.6
C -1.2 0.2 0.5
C -0.9 1.4 -0.4
C 0.2 1.0 -1.3
O 1.1 0.2 -0.6
H 1.0 -3.5 0.7
H 1.4 -2.1 -0.5
H 1.4 0.8 0.5
H -1.8 0.4 1.4
H -1.7 -0.6 -0.1
H -1.8 1.7 -0.9
H -0.6 2.2 0.3
H 0.7 1.9 -1.8
H -0.2 0.4 -2.1

17
product, -0.6 kcal/mol relative to the reactant
C 1.0 -2.4 0.9
N 0.1 -1.7 1.4
C 0.0 -0.4 1.3
O 0.8 0.4 1.8
C -1.2 0.1 0.4
C -0.8 1.4 -0.4
C 0.1 1.1 -1.5
O 1.3 0.3 -1.1
H 1.1 -3.5 1.1
H 1.7 -1.9 0.3
H 1.7 0.8 -0.4
H -2.0 0.3 1.1
H -1.5 -0.7 -0.2
H -1.7 1.8 -0.8
H -0.4 2.1 0.3
H 0.4 2.0 -2.0
H -0.4 0.4 -2.3

Bond lengths, start to saddle to product (Å; atoms in order): C3–O8 1.41, 1.85, 2.78; O4–H11 0.96, 1.21, 2.42; O8–H11 2.52, 1.25, 0.96